Computed reactions and their energies (gas phase, no zero-point energy; products apart, ions in contact; closed-shell steps only)

From C[C@@]1(O)C[C@@H]2CC=C1O2

| product | reaction energy (kcal/mol) | kind |
|---|---|---|
| C[C@@]1(O)C[C@@H]2C[C@@H]2C1=O | -52.6 ± 0.4 | [1,3] shift of a group |
| C[C@@]1(O)C[C@H]2O[C@@]13C[C@H]23 | 16.6 ± 0.4 |  |
| C.O=C1CC2CC=C1O2 | 9.0 ± 0.4 | loss of methane |

From C=C(PS)C(C)/N=C/C

| product | reaction energy (kcal/mol) | kind |
|---|---|---|
| C=C1C(C)N(CC)P1S | -7.8 ± 0.6 |  |
| C/C=N/[C@@H](C)[C@]1(C)PS1 | -8.5 ± 0.6 |  |
| C#CPS.C/C=N/CC | 37.6 ± 0.6 |  |
| CC1=N[C@@H](C)C[C@H]1PS | -22.8 ± 0.6 |  |
| C=CNC(C)C(=C)PS | 5.9 ± 0.6 | [1,3] hydrogen shift |

From C[C@@H]1O[C@H]1OCN

| product | reaction energy (kcal/mol) | kind |
|---|---|---|
| CC(O)C=O.[CH]N | 38.0 ± 0.5 |  |
| CC(=O)COCN | -17.7 ± 0.5 |  |
| CC(C=O)OCN | -13.7 ± 0.5 |  |
| C=CC(O)OCN | -7.9 ± 0.5 |  |
| CCC(=O)OCN | -40.6 ± 0.5 |  |

From CC(=O)C1C=CC(OC(F)(F)F)=[NH+]1

| product | reaction energy (kcal/mol) | kind |
|---|---|---|
| C/C(O)=C1/C=CC(OC(F)(F)F)=[NH+]1 | -8.4 ± 0.9 | [1,3] hydrogen shift |
| C=C=CC(=N)OC(F)(F)F.CC#[O+] | 58.9 ± 0.9 |  |

From NOC1=NCCC1=O

| product | reaction energy (kcal/mol) | kind |
|---|---|---|
| NN1CCC(=O)C1=O | -29.4 ± 0.6 | [1,3] shift of a group |
| NOC1=NCC=C1O | 4.5 ± 0.6 | [1,3] hydrogen shift |
| NOC1=C(O)CC=N1 | 16.9 ± 0.6 | [1,5] hydrogen shift |

From C=CCC(C)(C)C(C)N

| product | reaction energy (kcal/mol) | kind |
|---|---|---|
| C[C@@H]1CC(C)(C)[C@H](C)N1 | -15.1 ± 0.6 |  |
| C=C(C)C(C)N.C=CC | 21.4 ± 0.6 | loss of propene |
| C=CCC(C)(C)C=C.N | 15.8 ± 0.6 | loss of ammonia |
| C.C=CCC(C)(C)C=N | 14.3 ± 0.6 | loss of methane |
| C=CCC(C)C.CC=N | 17.4 ± 0.6 |  |

From C[C@@]12C[C@@H]1CN=C2N

| product | reaction energy (kcal/mol) | kind |
|---|---|---|
| C[C@@]12C[C@@H]1CNC2=N | 0.4 ± 0.6 | [1,3] hydrogen shift |
| C=C/C(C)=C(/N)N=C | 20.0 ± 0.6 |  |
| CC1=C(N)N=CCC1 | -2.4 ± 0.6 |  |
| CC1=C(N)NC=CC1 | -1.7 ± 0.6 |  |
| C=C1C(N)=NCC1C | -7.0 ± 0.6 |  |
| C=N[C@@]1(N)[C@H]2C[C@@]21C | 49.7 ± 0.6 | [1,3] shift of a group |
| C[C@H]1C[C@@H]1CN=C=N | 20.9 ± 0.6 |  |

From CC(/C=N/N)B1CN(O)C1

| product | reaction energy (kcal/mol) | kind |
|---|---|---|
| C=NCB(O)C(C)/C=N/N | -83.8 ± 0.7 |  |
| C/C(=C/NN)B1CN(O)C1 | -0.7 ± 0.7 | [1,3] hydrogen shift |
| CC(/C=N/N)B1C=NC1.O | -19.5 ± 0.7 | loss of water |
| CC(C#N)B1CN(O)C1.N | -21.4 ± 0.7 | loss of ammonia |